Lowest calculated barriers found (gas phase, no zero-point energy; reactants and products apart; ±0.5 kcal/mol)

product, reaction energy, barrier (kcal/mol)

Start: COCC(N)=O.P
COCC(N)(O)P	4.5	50.5  (addition)
COCC(N)OP	0.9	65.2  (addition)
COCC=O.NP	17.3	70.8
COCC(=O)NP.[H][H]	9.5	79.9